Calculated reactions (gas phase, electronic energies; reactants and products apart; ±0.03 eV)

C[Si](C)(Cl)C[C:1](C)=[O:2].O[BH2:3] → C[Si](C)(Cl)C[CH:1](C)[O:2][BH:3]O (addition): broken B3-H4; formed C1-H4, O2-B3; activation energy 0.45 eV, ΔE -2.04 eV

CC(=O)C[Si](C)(Cl)[CH3:1].O[BH2:2] → CC(=O)C[Si](C)(Cl)[CH2:1][BH:2]O.[H:3][H:4] (exchange): broken C1-H3, B2-H4; formed C1-B2, H3-H4; activation energy 1.68 eV, ΔE -0.20 eV

C[Si](C)(Cl)CC(=O)[CH3:1].O[BH2:2] → C[Si](C)(Cl)CC(=O)[CH2:1][BH:2]O.[H:3][H:4] (exchange): broken C1-H3, B2-H4; formed C1-B2, H3-H4; activation energy 1.83 eV, ΔE +0.07 eV

CC(=O)[CH2:1][Si](C)(C)Cl.O[BH2:2] → CC(=O)[CH:1]([Si](C)(C)Cl)[BH:2]O.[H:3][H:4] (exchange): broken C1-H3, B2-H4; formed C1-B2, H3-H4; activation energy 1.83 eV, ΔE -0.06 eV

B[OH:3].CC(=O)C[Si:1](C)(Cl)[CH3:2] → B[O:3][Si:1](C)(Cl)CC(C)=O.[CH4:2] (exchange): broken Si1-C2, O3-H4; formed Si1-O3, C2-H4; activation energy 2.11 eV, ΔE -1.07 eV


C[Si:1](C)(CF)[Cl:2].[BH2:3][OH:4] → C[Si:1](C)(CF)[OH+:4][BH2-:3][Cl:2] (two become one): broken Si1-Cl2; formed Si1-O4, Cl2-B3; activation energy 0.87 eV, ΔE -0.07 eV

B[OH:3].C[Si:1](C)(CF)[Cl:2] → B[O:3][Si:1](C)(C)CF.[ClH:2] (exchange): broken Si1-Cl2, O3-H4; formed Si1-O3, Cl2-H4; activation energy 1.15 eV, ΔE +0.13 eV

C[Si:1](C)(CF)[Cl:2].O[BH2:3] → C[SiH:1](C)CF.O[BH:3][Cl:2] (exchange): broken Si1-Cl2, B3-H4; formed Si1-H4, Cl2-B3; activation energy 1.27 eV, ΔE +0.17 eV

C[Si](C)(Cl)[CH2:1][F:2].O[BH2:3] → C[Si](C)(Cl)[CH3:1].O[BH:3][F:2] (exchange): broken C1-F2, B3-H4; formed C1-H4, F2-B3; activation energy 1.89 eV, ΔE -2.79 eV


Cc1c[cH:1]c(C[Si](C)(C)Cl)c[cH:2]1.O[BH2:3] → CC1=C[CH:1]([BH:3]O)C(C[Si](C)(C)Cl)=C[CH2:2]1 (addition): broken B3-H4; formed C1-B3, C2-H4; activation energy 1.92 eV, ΔE -0.01 eV

C[Si](C)(Cl)C[c:1]1cc[c:2](C)cc1.O[BH2:3] → C[Si](C)(Cl)C[C@@H:1]1C=C[C@@:2](C)([BH:3]O)C=C1 (addition): broken B3-H4; formed C1-H4, C2-B3; activation energy 1.99 eV, ΔE +0.37 eV

B[OH:3].Cc1ccc([CH2:1][Si:2](C)(C)Cl)cc1 → B[O:3][Si:2](C)(C)Cl.Cc1ccc([CH3:1])cc1 (exchange): broken C1-Si2, O3-H4; formed C1-H4, Si2-O3; activation energy 2.26 eV, ΔE -0.98 eV

B[OH:3].C[Si](C)(Cl)C[c:1]1cc[c:2](C)cc1 → B[O:3][C@@:2]1(C)C=C[C@H:1](C[Si](C)(C)Cl)C=C1 (addition): broken O3-H4; formed C1-H4, C2-O3; activation energy 2.99 eV, ΔE +1.05 eV